Loss of chloride, calculated barrier and reaction energy (electronic energies, gas phase; products in contact; closed-shell steps only; from a machine-learned potential)

barrier, reaction energy in eV
O=C(O)CC(Cl)C[S-] → O=C(O)C/C=C/S.[Cl-]: 1.96 ± 0.03, -0.04 ± 0.02
FC(Cl)C[S-] → FC1CS1.[Cl-]: 0.37 ± 0.02, -0.29 ± 0.02
CC(Cl)C[S-] → C=CCS.[Cl-]: 1.50 ± 0.02, -0.05 ± 0.02
COC(Cl)C[S-] → CO[C]CS.[Cl-]: 1.87 ± 0.02, 1.57 ± 0.02
CCC(Cl)C[S-] → CC/C=C/S.[Cl-]: 1.87 ± 0.02, -0.06 ± 0.02
Fc1ccc(C(Cl)C[S-])cc1 → FC1=CC2SCC=C2C=C1.[Cl-]: 1.12 ± 0.03, 0.26 ± 0.03
N#CCC(Cl)C[S-] → N#C/C=C/CS.[Cl-]: 0.87 ± 0.02, -0.09 ± 0.02
CSC(Cl)C[S-] → CSC1CS1.[Cl-]: 0.24 ± 0.02, -0.45 ± 0.02
[S-]CC(Cl)c1ccc(Cl)cc1 → ClC12C=CC(=CCS1)C=C2.[Cl-]: 2.57 ± 0.04, 2.21 ± 0.03
CS(=O)C(Cl)C[S-] → CS(=O)C1CS1.[Cl-]: 0.42 ± 0.02, -0.59 ± 0.02
[S-]CC(Cl)c1ccccc1 → [Cl-].c1ccc(C2CS2)cc1: 0.17 ± 0.03, -0.49 ± 0.03
O=C(O)CC(Cl)C[S-] → O=C(O)/C=C/CS.[Cl-]: 0.93 ± 0.03, -0.22 ± 0.02
NC(=O)C(Cl)C[S-] → NC(=O)/C=C/S.[Cl-]: 1.81 ± 0.02, -0.61 ± 0.02
CCC(Cl)C[S-] → CCCC=S.[Cl-]: 1.65 ± 0.02, -0.37 ± 0.02
NC(Cl)C[S-] → NC1CS1.[Cl-]: 0.20 ± 0.02, -0.33 ± 0.02